Calculated relative energies of isomers, kcal/mol (electronic energies, gas phase; best shapes found; from a machine-learned potential)

| isomer | energy |
|---|---|
| C=C=C1CCOC=C1S | 0.0 |
| C=C=C1CCOCC1=S | 4.8 ± 0.7 |
| C=CC1=C([S-])C=[O+]CC1 | 6.8 ± 2.1 |
| CC#CCCOC=C=S | 32.1 ± 0.6 |

| isomer | energy |
|---|---|
| COC(C)OS(=O)Cl | 0.0 |
| COCCS(=O)(=O)Cl | 5.4 ± 0.6 |
| COCC=S(=O)(O)Cl | 48.2 ± 0.6 |
| O=S1(O)(Cl)CCOC1 | 48.2 ± 0.6 |

| isomer | energy |
|---|---|
| C[C@H]1C=NCC(=S)C(=N)[C@@H]1O | 0.0 |
| C[C@H]1C=NCC(=C=N)S[C@@H]1O | 11.1 ± 0.8 |
| CC(C=O)/C=N\CC(=S)C=N | 12.2 ± 0.8 |
| CC(C=O)/C=N\CC(S)=C=N | 21.1 ± 0.8 |

| isomer | energy |
|---|---|
| OCCN=C=S | 0.0 |
| N=C(C=S)CO | 15.6 ± 0.4 |
| N=C1SC1CO | 19.8 ± 0.4 |
| OCC1NC1=S | 33.0 ± 0.4 |
| OCC1N=C1S | 36.8 ± 0.4 |
| S[C@]12N[C@H]1CO2 | 47.5 ± 0.4 |

| isomer | energy |
|---|---|
| CC(=O)C(C)CC=S | 0.0 |
| CSC1CC=C(C)O1 | 2.7 ± 0.6 |
| CS/C=C\CC(C)=O | 3.0 ± 0.6 |
| CSC/C=C\C(C)=O | 3.2 ± 0.6 |
| CSC1C=C(C)OC1 | 4.6 ± 0.6 |
| CS[C@H]1C[C@@H]1C(C)=O | 7.2 ± 0.6 |

| isomer | energy |
|---|---|
| CBN(C=O)CNO | 0.0 |
| CBN1CNOC1O | 2.9 ± 0.6 |
| C=NOC(O)NBC | 3.1 ± 0.6 |
| C[BH-]1ONC/[N+]1=C\O | 5.9 ± 0.6 |